Lowest calculated barriers found (gas phase, electronic energies; reactants and products apart; closed-shell steps only)

C/C(F)=C/S.CN/C=C/CF
  CN[C@H](CCF)[C@](C)(F)C=S   ΔE = -69 ± 3 kJ/mol; barrier 64 ± 3 kJ/mol
  C/C(F)=C/S.C/N=C/CCF   ΔE = -9 ± 3 kJ/mol; barrier 75 ± 3 kJ/mol
  CNC[C@H](CF)[C@](C)(F)C=S   ΔE = -74 ± 3 kJ/mol; barrier 135 ± 3 kJ/mol
  CNC[C@H](CF)[C@@](C)(F)C=S   ΔE = -66 ± 3 kJ/mol; barrier 138 ± 3 kJ/mol
  C/N=C/[C@H](CF)[C@H](S)[C@H](C)F   ΔE = -99 ± 3 kJ/mol; barrier 167 ± 3 kJ/mol
  C=C(F)[C@H](S)[C@@H](CF)CNC   ΔE = -56 ± 3 kJ/mol; barrier 188 ± 3 kJ/mol
  CN[C@H](/C=C/F)[C@H](S)[C@H](C)F   ΔE = -59 ± 3 kJ/mol; barrier 198 ± 3 kJ/mol
  CNCC(CF)S/C=C(/C)F   ΔE = -69 ± 3 kJ/mol; barrier 261 ± 3 kJ/mol


N#CCC(=O)Cl.Oc1ccccc1
  N#CC[C@](O)(Cl)[C@H]1C=CC=CC1=O   ΔE = 11 ± 4 kJ/mol; barrier 108 ± 4 kJ/mol
  N=C(CC(=O)Cl)C1C=CC=CC1=O   ΔE = 36 ± 4 kJ/mol; barrier 126 ± 4 kJ/mol
  N#CC[C@]1(Cl)O[C@H]2C=C[C@@H]1C=C2O   ΔE = 104 ± 4 kJ/mol; barrier 190 ± 4 kJ/mol
  O=C(Cl)C/C=N/C1C=CC=CC1=O   ΔE = 74 ± 4 kJ/mol; barrier 222 ± 4 kJ/mol


CC(=O)CC(=O)Cl.c1cc[nH]c1
  CC(=O)CC(=O)n1cccc1.Cl   ΔE = -30 ± 4 kJ/mol; barrier 131 ± 4 kJ/mol
  C[C@](O)(CC(=O)Cl)[C@H]1C=CC=N1   ΔE = -8 ± 4 kJ/mol; barrier 132 ± 4 kJ/mol
  CC(=O)C[C@](O)(Cl)[C@H]1C=CN=C1   ΔE = 12 ± 4 kJ/mol; barrier 209 ± 4 kJ/mol


ON1C(=S)N2CC12
  O[N+]1=CCN=C1[S-]   ΔE = -147 ± 2 kJ/mol; barrier 89 ± 2 kJ/mol
  O/N=C\CN=C=S   ΔE = -182 ± 2 kJ/mol; barrier 124 ± 2 kJ/mol
  C1=NC1.ON=C=S   ΔE = 91 ± 2 kJ/mol; barrier 195 ± 3 kJ/mol


C[Si](C)(C)CC(=O)Cl.Oc1ccccc1
  C[Si](C)(C)C[C@](O)(Cl)[C@H]1C=CC=CC1=O   ΔE = 50 ± 4 kJ/mol; barrier 156 ± 4 kJ/mol


CCC1=CN(C)/C1=C/S
  CCC(=C=CS)/C=N/C   ΔE = -30 ± 3 kJ/mol; barrier 132 ± 3 kJ/mol
  CCC1C=[N+](C)/C1=C/[S-]   ΔE = 27 ± 3 kJ/mol; barrier 180 ± 3 kJ/mol


CC(=O)Cl.O=[N+]([O-])O
  CC(=O)O[N+](=O)[O-].Cl   ΔE = -2 ± 2 kJ/mol; barrier 95 ± 2 kJ/mol
  CC1(Cl)OON(O)O1   ΔE = 249 ± 3 kJ/mol; barrier 257 ± 2 kJ/mol


C[C@H]1C=C=NS[C@@]1(C)N
  CC(=[NH2+])C(C)C=C=N[S-]   ΔE = 41 ± 3 kJ/mol; barrier 97 ± 3 kJ/mol


O=C(Cl)COC(F)(F)F
  Cl.O=C=COC(F)(F)F   ΔE = 163 ± 3 kJ/mol; barrier 233 ± 3 kJ/mol
  O=C(CCl)OC(F)(F)F   ΔE = -18 ± 3 kJ/mol; barrier 250 ± 3 kJ/mol
  O/C(Cl)=C/OC(F)(F)F   ΔE = 84 ± 3 kJ/mol; barrier 311 ± 3 kJ/mol
  O=C(F)CCl.O=C(F)F   ΔE = 12 ± 3 kJ/mol; barrier 313 ± 3 kJ/mol
  FC(F)(F)OCCl.[C-]#[O+]   ΔE = 39 ± 3 kJ/mol; barrier 323 ± 3 kJ/mol
  O=C(Cl)CF.O=C(F)F   ΔE = 46 ± 3 kJ/mol; barrier 336 ± 3 kJ/mol


C[C@@]1(Cl)[C@H]2O[C@H]21.C[SiH2]CBr
  C[Si@H](CBr)O[C@@H]1C[C@@]1(C)Cl   ΔE = -390 ± 3 kJ/mol; barrier 203 ± 3 kJ/mol


C/C=C(\C)SC=O
  C/C=C(\C)OC=S   ΔE = 46 ± 2 kJ/mol; barrier 223 ± 2 kJ/mol
  C/C=C(\C)S.[C-]#[O+]   ΔE = 23 ± 2 kJ/mol; barrier 235 ± 2 kJ/mol
  CC#CC.OC=S   ΔE = 146 ± 2 kJ/mol; barrier 261 ± 2 kJ/mol
  C=C=CC.OC=S   ΔE = 163 ± 2 kJ/mol; barrier 267 ± 2 kJ/mol
  C=C1SCOC1C   ΔE = 23 ± 2 kJ/mol; barrier 333 ± 2 kJ/mol


CCC(F)CC(=O)N=N
  CCC1(F)CC([O-])=N[NH2+]1   ΔE = -7 ± 3 kJ/mol; barrier 195 ± 9 kJ/mol
  C/C=C/CC(=O)N=N.F   ΔE = 59 ± 3 kJ/mol; barrier 259 ± 3 kJ/mol
  N=N[C@]1(O)CC[C@H](F)C1   ΔE = -38 ± 3 kJ/mol; barrier 295 ± 9 kJ/mol
  CCC(F)/C=C(\O)N=N   ΔE = 12 ± 3 kJ/mol; barrier 306 ± 3 kJ/mol